Calculated reactions (gas phase, no zero-point energy; relative to the pair in contact; from a machine-learned potential, ±0.6 kcal/mol)

**C=CCC=C=O.[CH2-]C#N**
- C=CCC#C[O-].CC#N: barrier 2 kcal/mol  (hydrogen transfer between molecules)
- C=C/C=C/[C-]=O.CC#N: barrier 12 kcal/mol  (hydrogen transfer between molecules)
- N#CCC1CC=C([O-])C1: barrier 18 kcal/mol
- N#CCC[CH-]CC=C=O: barrier 19 kcal/mol  (addition)


**CC=C=O.[CH2-]C#N**
- CC#C[O-].CC#N: barrier 3 kcal/mol  (hydrogen transfer between molecules)
- C=C[C-]=O.CC#N: barrier 23 kcal/mol  (hydrogen transfer between molecules)


**O=C=CCO.[CH2-]C#N**
- N#CC/C([O-])=C/CO: barrier 6 kcal/mol  (addition)
- CC#N.[O-]C#CCO: barrier 7 kcal/mol  (hydrogen transfer between molecules)
- CC#N.O=[C-]/C=C\O: barrier 32 kcal/mol  (hydrogen transfer between molecules)